Calculated reaction path (gas phase, electronic energies; ±0.018 eV)

C=C=C(C)C(C)OC → C=C/C(C)=C/C.C=O (loss of formaldehyde)

Start (Å)
C 2.5 1.0 -1.2
C 1.5 0.4 -0.9
C 0.4 -0.3 -0.5
C 0.2 -1.7 -0.8
C -0.8 0.5 0.1
C -2.1 0.5 -0.7
O -1.1 -0.0 1.4
C -0.1 0.1 2.3
H 3.4 1.1 -0.5
H 2.7 1.5 -2.2
H -0.6 -1.9 -1.5
H -0.2 -2.2 0.2
H 1.1 -2.2 -1.1
H -0.5 1.5 0.2
H -1.9 0.9 -1.7
H -2.8 1.1 -0.2
H -2.4 -0.6 -0.8
H -0.5 -0.3 3.3
H 0.8 -0.4 2.0
H 0.2 1.2 2.5

Saddle point (Å), 2.02 eV above the start
C 2.7 0.6 -0.3
C 1.4 0.2 -0.1
C 0.2 -0.2 -0.7
C 0.0 -1.6 -1.1
C -0.9 0.6 -0.3
C -2.3 0.3 -0.7
O -1.0 0.2 1.5
C 0.1 0.4 2.1
H 3.3 0.8 0.5
H 3.0 0.7 -1.3
H -0.7 -1.6 -2.0
H -0.4 -2.2 -0.3
H 1.0 -2.0 -1.4
H -0.7 1.7 -0.1
H -2.5 0.6 -1.7
H -3.0 0.9 -0.1
H -2.5 -0.7 -0.6
H 0.5 -0.4 2.8
H 1.1 0.3 1.2
H 0.4 1.4 2.5

Product (Å), -0.11 eV from the start
C 2.6 1.0 -0.2
C 1.8 0.0 0.2
C 0.5 -0.3 -0.3
C 0.1 -1.8 -0.3
C -0.3 0.6 -0.8
C -1.7 0.4 -1.4
O -2.5 0.2 1.9
C -1.3 0.4 2.1
H 3.6 1.2 0.2
H 2.4 1.6 -1.1
H -1.0 -1.9 -0.3
H 0.5 -2.2 0.7
H 0.6 -2.3 -1.1
H 0.0 1.7 -0.7
H -1.8 1.1 -2.2
H -2.5 0.6 -0.6
H -1.8 -0.6 -1.8
H -0.6 -0.4 2.4
H 2.2 -0.6 1.1
H -0.9 1.4 2.1

Bond lengths, start to saddle to product (Å; atoms in order): C5-O7 1.42, 1.84, 3.46; C8-H19 1.09, 1.36, 3.77; C2-H19 3.08, 1.33, 1.09


O=NC1=NCC=CC1O → O=C/C=C\CN=C=NO

Start (Å)
O -2.4 -0.2 1.9
N -2.4 0.3 0.8
C -1.1 0.2 0.2
N -1.1 0.7 -1.0
C 0.1 0.6 -1.8
C 1.3 -0.0 -1.2
C 1.3 -0.5 0.0
C 0.1 -0.5 0.9
O 0.4 0.3 2.1
H 0.3 1.6 -2.1
H -0.2 0.1 -2.7
H 2.2 -0.1 -1.8
H 2.1 -1.0 0.5
H -0.3 -1.5 1.2
H -0.3 0.1 2.7

Saddle point (Å), 1.80 eV above the start
O -1.7 0.6 2.3
N -2.0 0.2 1.1
C -1.2 0.5 0.1
N -1.1 1.0 -1.0
C 0.0 0.5 -1.9
C 1.3 0.2 -1.1
C 1.3 -0.3 0.1
C 0.1 -0.9 0.8
O 0.1 -0.8 2.1
H 0.2 1.2 -2.6
H -0.3 -0.4 -2.4
H 2.2 0.6 -1.5
H 2.2 -0.3 0.7
H -0.4 -1.7 0.3
H -0.7 -0.2 2.5

Product (Å), 0.35 eV from the start
O -1.7 2.0 1.9
N -1.9 0.8 1.2
C -1.5 0.8 0.0
N -1.3 0.7 -1.2
C 0.0 0.3 -1.7
C 1.2 0.3 -0.7
C 1.5 -0.6 0.2
C 0.8 -1.9 0.4
O 1.1 -2.7 1.2
H 0.3 0.9 -2.5
H -0.1 -0.8 -2.0
H 1.7 1.3 -0.7
H 2.3 -0.5 0.9
H -0.1 -2.1 -0.3
H -2.1 1.7 2.8

Bond lengths, start to saddle to product (Å; atoms in order): C3-C8 1.51, 2.06, 3.52; O9-H15 0.96, 1.10, 5.73; O1-H15 2.25, 1.31, 0.96


NNCCC=S → NNC/C=C/S

Start (Å)
N -1.3 -1.0 0.4
N -1.3 0.2 -0.2
C -0.1 0.5 -0.9
C 1.1 0.8 -0.0
C 1.5 -0.3 0.9
S 1.9 -0.1 2.4
H -1.7 -1.7 -0.2
H -1.8 -1.0 1.3
H -2.1 0.3 -0.8
H 0.2 -0.4 -1.6
H -0.3 1.3 -1.6
H 1.9 1.1 -0.6
H 0.8 1.7 0.6
H 1.6 -1.3 0.4

Saddle point (Å), 2.39 eV above the start
N -1.6 -0.9 0.3
N -1.5 0.3 -0.4
C -0.1 0.4 -0.9
C 0.8 0.7 0.3
C 1.7 -0.2 0.8
S 2.7 -0.0 2.2
H -1.9 -1.7 -0.3
H -2.3 -0.8 1.0
H -2.1 0.4 -1.2
H 0.2 -0.4 -1.4
H -0.1 1.3 -1.6
H 2.4 0.5 0.3
H 0.7 1.7 0.8
H 1.7 -1.2 0.3

Product (Å), 0.07 eV from the start
N -1.7 -1.0 0.4
N -1.7 0.2 -0.3
C -0.4 0.4 -0.9
C 0.6 0.8 0.2
C 1.7 0.1 0.4
S 2.9 0.5 1.7
H -2.0 -1.8 -0.2
H -2.4 -0.9 1.2
H -2.4 0.2 -1.0
H -0.0 -0.5 -1.4
H -0.5 1.2 -1.6
H 3.9 -0.1 1.1
H 0.4 1.7 0.7
H 1.9 -0.8 -0.2

Bond lengths, start to saddle to product (Å; atoms in order): C4-H12 1.10, 1.68, 3.55; S6-H12 3.32, 2.04, 1.34